Computed reactions and their energies (gas phase, electronic energies; reactants and products apart; closed-shell steps only; from a machine-learned potential)

**CN(C)OC=N.Cc1nc(=N)n(O)[nH]1**
1. Cc1n/c(=N\C(N)ON(C)C)n(O)[nH]1; ΔE -12.3 ± 1.0 kcal/mol
**CC/C(CN)=C(/C)Br**
1. C=C(Br)C(=C)CC.N; ΔE 14.0 ± 0.6 kcal/mol
2. C=N.CC/C=C(/C)Br; ΔE 21.6 ± 0.6 kcal/mol
**CCCCOP**
1. C=CCC.OP; ΔE 16.2 ± 0.4 kcal/mol
2. CCCC=O.P; ΔE 18.6 ± 0.4 kcal/mol
3. CC1CCOP1.[H][H]; ΔE 13.2 ± 0.4 kcal/mol
4. CC(P)CCO; ΔE 7.3 ± 0.4 kcal/mol
5. OCCCCP; ΔE 7.0 ± 0.4 kcal/mol
6. C=CC.COP; ΔE 25.9 ± 0.4 kcal/mol